Retro-[2+2] cycloaddition: 6 computed examples (electronic energies, gas phase; products apart; closed-shell steps only)

(reaction energy, barrier; kcal/mol)
- CN1CC=C[C@H]2NC[C@H]21 → C=N.CN1C=CC=CC1: 6.8 ± 0.7, 51.1 ± 2.1
- CC(=O)C1=NCC1O → C=CO.CC(=O)C#N: 2.0 ± 0.6, 52.1 ± 2.1
- O=C=C1C[C@H]1[C@H]1N=CS1 → C#N.O=C=C1CC1C=S: 8.2 ± 0.6, 53.5 ± 0.7
- O=C(F)C1NCC1=O → C=N.O=C=CC(=O)F: 11.8 ± 0.6, 55.8 ± 2.1
- CS[C@]1(C)C[C@H](O)N1 → C=CO.CSC(C)=N: 10.4 ± 0.6, 62.2 ± 2.1
- C#CCCC(F)C1CCC1 → C#CCCC(F)C=C.C=C: 24.0 ± 0.7, 69.7 ± 2.1